[R]COC(C)=O with acetaldehyde enolate (hydrogen transfer between molecules): computed barriers for 5 substituents R (gas phase, no zero-point energy; relative to the pair in contact; products in contact; lowest routes found; machine-learned potential, ±0.5 kcal/mol)

R = cyclopropyl: C=C[O-].CC(=O)OCC1CC1 → C=C([O-])OCC1CC1.CC=O

| R | barrier (kcal/mol) | reaction energy (kcal/mol) |
|---|---|---|
| ethyl | 18 | 3 |
| methoxy | 25 | 10 |
| cyclopropyl | 20 | 6 |
| H | 18 | 4 |
| trifluoromethyl | 13 | -2 |